Easiest reactions found, calculated (gas phase, no zero-point energy; reactants and products apart)

From CO/C=N/O.N=C=C(F)C=O
- COC(N=O)/C(N)=C(/F)C=O: barrier 36 ± 1 kcal/mol, ΔE = -19 ± 1 kcal/mol  (addition)
- CO/C=N/OC(O)C(F)=C=N: barrier 37 ± 1 kcal/mol, ΔE = -9 ± 1 kcal/mol  (addition)
- COC(N=O)N/C=C(\F)C=O: barrier 39 ± 1 kcal/mol, ΔE = -17 ± 1 kcal/mol  (addition)
- CO[C@@H](N=O)[C@](F)(C=N)C=O: barrier 48 ± 1 kcal/mol, ΔE = -12 ± 1 kcal/mol  (addition)


From CC1PSN1C.COP(C)C=O
- CO[PH](C)(C=O)P1SN(C)C1C: barrier 33 ± 1 kcal/mol, ΔE = 6 ± 1 kcal/mol  (addition)
- COP(C)N(C)C(C)PSC=O: barrier 48 ± 2 kcal/mol, ΔE = -50 ± 1 kcal/mol
- COP(C)[C@@H](O)P1SN(C)[C@H]1C: barrier 62 ± 1 kcal/mol, ΔE = -24 ± 1 kcal/mol  (addition)


From C=C(C)CCC(=O)C(=S)S
- C=C(C)CCC1(O)SC1=S: barrier 19 ± 1 kcal/mol, ΔE = 12 ± 1 kcal/mol
- CC1=CCC(=O)C(S)(S)C1: barrier 37 ± 1 kcal/mol, ΔE = -14 ± 1 kcal/mol
- C=C(C)COC(=C)C(=S)S: barrier 49 ± 1 kcal/mol, ΔE = 19 ± 1 kcal/mol  ([3,3] sigmatropic shift)
- CC12CCC(=C(S)S1)OC2: barrier 59 ± 1 kcal/mol, ΔE = 28 ± 1 kcal/mol
- CC1CC=C(C(=S)S)OC1: barrier 66 ± 1 kcal/mol, ΔE = -5 ± 1 kcal/mol


From S=C[C@@]12C[C@@H]1O2
- C=C(C=O)C=S: barrier 17 ± 1 kcal/mol, ΔE = -52 ± 1 kcal/mol
- O=CCC1=CS1: barrier 21 ± 1 kcal/mol, ΔE = -20 ± 1 kcal/mol
- C=CC(=O)C=S: barrier 25 ± 1 kcal/mol, ΔE = -51 ± 1 kcal/mol


From CC1(N)OP1
- CC(=[NH2+])O[PH-]: barrier 26 ± 1 kcal/mol, ΔE = 15 ± 1 kcal/mol  (ring opening)
- C/C(N)=P\O: barrier 56 ± 1 kcal/mol, ΔE = -14 ± 1 kcal/mol


From C=C(F)N(C)O.S=C=CS
- C/[N+](O)=C(/F)C/C([S-])=C/S: barrier 14 ± 1 kcal/mol, ΔE = -4 ± 1 kcal/mol  (addition)
- CN(O)C(C)(F)C(=S)C=S: barrier 23 ± 1 kcal/mol, ΔE = -23 ± 1 kcal/mol  (addition)
- CN(O)C(F)CC(=S)C=S: barrier 32 ± 1 kcal/mol, ΔE = -31 ± 1 kcal/mol  (addition)
- CN(O)C(F)CSC#CS: barrier 34 ± 1 kcal/mol, ΔE = -13 ± 1 kcal/mol  (addition)
- C=C(F)N(C)OC(=S)CS: barrier 50 ± 1 kcal/mol, ΔE = -31 ± 1 kcal/mol  (addition)


From CCC1=C(O)CNC(O)=C1C
- CCC1=C(O)C[NH2+]C([O-])=C1C: barrier 38 ± 1 kcal/mol, ΔE = 18 ± 1 kcal/mol  ([1,3] hydrogen shift)
- CCC1=C(C)C(O)=NCC1O: barrier 42 ± 1 kcal/mol, ΔE = -11 ± 1 kcal/mol  ([1,5] hydrogen shift)
- CCC1=C(O)CN=C=C1C.O: barrier 69 ± 1 kcal/mol, ΔE = 56 ± 1 kcal/mol  (loss of water)
- CC1=C(O)NCC(O)C12CC2: barrier 81 ± 2 kcal/mol, ΔE = 10 ± 1 kcal/mol
- CCC1=C(C)C(O)=[NH+][CH-]C1O: barrier 84 ± 1 kcal/mol, ΔE = 23 ± 1 kcal/mol  ([1,2] hydrogen shift)
- CCC(=C=O)/C(C)=C(/O)NC: barrier 91 ± 1 kcal/mol, ΔE = 17 ± 1 kcal/mol


From C/C=C1/CC1(N)S
- C=C(CC)C(N)=S: barrier 30 ± 2 kcal/mol, ΔE = -39 ± 1 kcal/mol
- C/C=C1/CC1([NH3+])[S-]: barrier 33 ± 1 kcal/mol, ΔE = 23 ± 1 kcal/mol  ([1,3] hydrogen shift)